Substituent effects on [R]N(C(=O)O)C(C)C (loss of carbon dioxide), calculated (gas phase, electronic energies; products apart; lowest routes found; ±3 kJ/mol)

R = formyl: CC(C)N(C=O)C(=O)O → CC(C)NC=O.O=C=O

| R | barrier relative to R = H (kJ/mol) | reaction energy (kJ/mol) |
|---|---|---|
| H | 0 | 22 |
| cyano | 15 | -9 |
| amino | -15 | 19 |
| ethyl | -6 | 22 |
| formyl | 23 | -17 |
(R = H: 181 kJ/mol)